Lowest calculated barriers found (gas phase, no zero-point energy; relative to separate molecules; from a machine-learned potential, ±0.9 kcal/mol)

Reactions of C=C/N=C/CO.CP1=[O+]OC=1[S-]
1. C=C/N=C/CO/C([S-])=P(/C)=[O+]/O; activation energy 38 kcal/mol   ΔE = -24 kcal/mol